Calculated start, saddle point and product (gas phase, no zero-point energy; ±3 kJ/mol)

CC#C/N=C(/Br)C(=O)Br → CC(Br)=C=NC(Br)=C=O ([1,5] shift of a group)

Start (Å)
C -0.708 -2.496 0.330
C 0.071 -1.309 -0.001
C 0.705 -0.316 -0.269
N 1.490 0.731 -0.595
C 1.058 1.906 -0.405
Br 2.089 3.403 -0.854
C -0.278 2.252 0.195
O -0.491 2.435 1.342
Br -1.651 2.352 -1.165
H -1.441 -2.275 1.103
H -0.059 -3.294 0.682
H -1.239 -2.853 -0.551

Saddle point (Å), 171 kJ/mol above the start
C -1.149 -1.941 0.125
C -0.201 -0.898 -0.269
C 0.972 -0.470 -0.415
N 1.765 0.517 -0.724
C 1.477 1.648 -0.123
Br 2.406 3.231 -0.503
C 0.287 1.866 0.600
O -0.320 2.283 1.481
Br -1.536 0.929 -1.028
H -1.861 -1.557 0.852
H -0.594 -2.774 0.557
H -1.700 -2.298 -0.741

Product (Å), 40 kJ/mol from the start
C -1.075 -1.955 -0.173
C -0.869 -0.595 -0.757
C 0.203 0.143 -0.651
N 1.244 0.803 -0.664
C 1.582 1.772 0.281
Br 3.200 2.700 0.077
C 0.824 2.092 1.317
O 0.140 2.341 2.218
Br -2.316 0.133 -1.753
H -1.940 -1.958 0.489
H -0.196 -2.256 0.392
H -1.251 -2.681 -0.966

Changing bonds at start, saddle and product (Å; atoms numbered as listed): C7-Br9 1.94, 2.62, 4.81; C2-Br9 4.21, 2.39, 1.90


CCC1C=CC1(Cl)Cl → CC/C=C/C=C(Cl)Cl (ring opening)

Start (Å)
C -1.745 -0.302 1.292
C -1.149 0.355 0.055
C 0.101 -0.349 -0.429
C 0.836 0.237 -1.621
C 1.993 0.433 -0.978
C 1.463 -0.095 0.320
Cl 2.260 -1.571 0.910
Cl 1.434 1.102 1.633
H -2.634 0.231 1.626
H -2.030 -1.333 1.081
H -1.031 -0.311 2.113
H -0.925 1.405 0.246
H -1.875 0.332 -0.763
H -0.078 -1.422 -0.517
H 0.518 0.416 -2.637
H 2.968 0.813 -1.234

Saddle point (Å), 153 kJ/mol above the start
C -2.243 -0.602 0.782
C -1.248 0.405 0.222
C 0.030 -0.203 -0.241
C 0.805 0.288 -1.326
C 2.123 0.188 -0.966
C 2.106 0.115 0.456
Cl 3.255 -0.930 1.242
Cl 1.764 1.518 1.441
H -3.141 -0.109 1.147
H -2.537 -1.325 0.021
H -1.801 -1.152 1.613
H -0.992 1.143 0.994
H -1.683 0.983 -0.598
H 0.262 -1.200 0.110
H 0.393 0.732 -2.224
H 3.013 0.091 -1.575

Product (Å), -21 kJ/mol from the start
C -2.564 -0.489 0.137
C -1.565 0.653 -0.045
C -0.167 0.219 0.256
C 0.816 0.189 -0.652
C 2.186 -0.272 -0.438
C 2.955 -0.111 0.643
Cl 4.557 -0.743 0.698
Cl 2.502 0.739 2.064
H -3.583 -0.148 -0.038
H -2.348 -1.299 -0.559
H -2.512 -0.894 1.147
H -1.835 1.476 0.620
H -1.616 1.037 -1.064
H 0.029 -0.121 1.265
H 0.588 0.486 -1.670
H 2.663 -0.781 -1.265

Changing bonds at start, saddle and product (Å; atoms numbered as listed): C3-C6 1.58, 2.21, 3.16